Calculated start, saddle point and product (gas phase, electronic energies; machine-learned potential, ±2 kJ/mol)

C[C@]1(O)NCO[C@@]1(C)N=C=S → CC(=O)C(C)(N=C=S)OCN

21
reactant, positions in Å
C -0.673 1.856 -0.448
C 0.094 0.561 -0.628
O 1.432 0.921 -0.835
N -0.438 -0.255 -1.718
C -1.140 -1.384 -1.118
O -1.276 -1.082 0.267
C -0.098 -0.406 0.590
C -0.220 0.233 1.950
N 1.004 -1.355 0.598
C 2.180 -1.383 0.825
S 3.721 -1.555 1.090
H -1.705 1.656 -0.168
H -0.655 2.398 -1.393
H -0.202 2.480 0.307
H 1.853 0.195 -1.306
H -1.063 0.296 -2.288
H -2.132 -1.526 -1.538
H -0.552 -2.297 -1.222
H 0.663 0.837 2.150
H -1.108 0.857 1.993
H -0.298 -0.546 2.704

21
transition state, 171 kJ/mol above the reactant
C -0.543 1.927 -0.368
C 0.216 0.622 -0.494
O 1.497 0.719 -0.886
N -0.292 -0.241 -1.684
C -0.957 -1.435 -1.130
O -1.236 -1.101 0.208
C -0.099 -0.394 0.675
C -0.422 0.217 2.016
N 0.995 -1.320 0.814
C 2.196 -1.236 0.779
S 3.761 -1.342 0.834
H -1.599 1.779 -0.145
H -0.436 2.479 -1.299
H -0.090 2.521 0.424
H 0.904 -0.121 -1.813
H -0.863 0.282 -2.336
H -1.893 -1.655 -1.634
H -0.274 -2.281 -1.188
H 0.418 0.826 2.345
H -1.315 0.831 1.952
H -0.585 -0.579 2.739

21
product, 22 kJ/mol relative to the reactant
C -0.541 2.087 -0.309
C 0.507 1.035 -0.058
O 1.677 1.216 -0.280
N -0.472 -0.478 -2.100
C -0.978 -1.398 -1.122
O -1.145 -0.777 0.149
C 0.031 -0.242 0.691
C -0.296 0.146 2.124
N 1.079 -1.228 0.679
C 2.280 -1.236 0.696
S 3.837 -1.444 0.751
H -1.544 1.672 -0.316
H -0.323 2.570 -1.256
H -0.467 2.835 0.481
H 0.311 -0.836 -2.622
H -1.175 -0.122 -2.727
H -1.972 -1.771 -1.354
H -0.289 -2.235 -1.016
H 0.575 0.598 2.594
H -1.123 0.853 2.131
H -0.586 -0.746 2.671

Bond lengths, start to saddle to product (Å; atoms in order): C2–N4 1.46, 1.56, 2.72; O3–H15 0.96, 1.39, 3.40; N4–H15 2.37, 1.21, 1.01


CCC1CCCCCO1 → C=CCCCC(O)CC

25
reactant, positions in Å
C -0.809 1.430 2.763
C 0.316 0.943 1.863
C -0.066 -0.233 0.978
C -1.088 0.129 -0.104
C -0.481 0.748 -1.363
C -0.032 -0.307 -2.372
C 1.175 -1.130 -1.938
C 1.071 -1.716 -0.540
O 1.164 -0.701 0.445
H -1.638 1.849 2.193
H -1.204 0.618 3.375
H -0.452 2.207 3.436
H 0.680 1.756 1.231
H 1.160 0.618 2.472
H -0.499 -1.018 1.616
H -1.652 -0.762 -0.392
H -1.816 0.807 0.342
H -1.227 1.385 -1.840
H 0.361 1.393 -1.098
H 0.194 0.172 -3.326
H -0.877 -0.979 -2.558
H 1.335 -1.946 -2.648
H 2.072 -0.506 -1.958
H 0.148 -2.294 -0.416
H 1.907 -2.392 -0.363

25
transition state, 305 kJ/mol above the reactant
C -0.507 1.754 2.567
C 0.514 1.053 1.681
C -0.007 -0.225 1.033
C -1.095 0.030 -0.023
C -0.635 0.625 -1.361
C -0.124 -0.410 -2.375
C 1.046 -1.220 -1.859
C 0.804 -2.159 -0.825
O 1.128 -0.926 0.516
H -1.363 2.118 2.000
H -0.881 1.078 3.337
H -0.059 2.610 3.067
H 0.868 1.732 0.901
H 1.386 0.777 2.273
H -0.442 -0.850 1.819
H -1.640 -0.898 -0.217
H -1.824 0.700 0.437
H -1.477 1.162 -1.806
H 0.147 1.368 -1.189
H 0.176 0.115 -3.283
H -0.962 -1.057 -2.656
H 1.888 -1.407 -2.511
H 1.425 -0.582 -0.641
H -0.196 -2.443 -0.520
H 1.575 -2.872 -0.569

25
product, 43 kJ/mol relative to the reactant
C -0.615 2.236 2.279
C 0.576 1.455 1.739
C 0.234 0.028 1.352
C -0.798 -0.097 0.237
C -0.367 0.520 -1.102
C -0.375 -0.496 -2.251
C 0.689 -1.533 -2.080
C 0.465 -2.831 -1.871
O 1.463 -0.587 0.974
H -1.382 2.379 1.519
H -1.074 1.719 3.123
H -0.305 3.221 2.622
H 1.004 1.966 0.876
H 1.362 1.407 2.492
H -0.167 -0.478 2.240
H -0.998 -1.164 0.099
H -1.737 0.339 0.579
H -1.019 1.354 -1.359
H 0.642 0.926 -1.013
H -0.210 0.033 -3.192
H -1.353 -0.978 -2.316
H 1.712 -1.173 -2.101
H 1.258 -1.418 0.537
H -0.542 -3.226 -1.840
H 1.278 -3.532 -1.744

Bond lengths, start to saddle to product (Å; atoms in order): C7–H23 1.09, 1.43, 2.68; C8–O9 1.42, 1.85, 3.76; O9–H23 2.58, 1.24, 0.96


NC1(N)CC=CC1F → C=C/C=C\C(=N)N.F (loss of hydrogen fluoride)

17
reactant, positions in Å
N -1.385 0.258 -0.990
C -0.386 -0.377 -0.147
N -0.660 -1.794 0.028
C -0.242 0.480 1.132
C 0.840 1.458 0.774
C 1.488 1.104 -0.336
C 0.964 -0.189 -0.870
F 1.850 -1.218 -0.523
H -2.255 0.358 -0.485
H -1.571 -0.350 -1.780
H 0.140 -2.264 0.432
H -1.446 -1.922 0.654
H -1.182 0.966 1.395
H 0.060 -0.138 1.980
H 1.062 2.336 1.364
H 2.316 1.631 -0.785
H 0.846 -0.237 -1.951

17
transition state, 202 kJ/mol above the reactant
N -1.360 0.247 -1.105
C -0.419 -0.581 -0.605
N -0.668 -1.889 -0.542
C -0.034 0.383 1.712
C 0.558 1.421 1.008
C 1.199 1.196 -0.207
C 1.027 -0.130 -0.746
F 1.765 -1.222 -0.087
H -1.063 1.213 -1.028
H -2.313 0.066 -0.840
H 0.057 -2.459 -0.144
H -1.600 -2.250 -0.611
H -0.742 0.594 2.502
H 0.417 -0.595 1.719
H 0.422 2.444 1.348
H 1.838 1.913 -0.698
H 1.350 -0.246 -1.781

17
product, 11 kJ/mol relative to the reactant
N -1.538 -0.230 -0.509
C -0.341 -0.871 -0.617
N -0.207 -2.119 -0.905
C -0.531 1.699 1.807
C 0.199 2.029 0.737
C 1.116 1.125 0.030
C 0.908 -0.094 -0.492
F 2.170 -3.030 -1.380
H -1.568 0.671 -0.068
H -2.370 -0.787 -0.462
H 1.266 -2.771 -1.203
H -1.097 -2.600 -0.990
H -1.139 2.433 2.313
H -0.515 0.695 2.210
H 0.202 3.061 0.405
H 2.125 1.511 -0.072
H 1.758 -0.617 -0.910

Changing bonds at start, saddle and product (Å; atoms numbered as listed): C2–C4 1.55, 2.54, 3.54; N3–H11 1.01, 1.00, 1.64; C7–F8 1.40, 1.47, 3.32; F8–H11 2.22, 2.11, 0.96